Computed reactant, transition state and product (electronic energies, gas phase; ±0.7 kcal/mol)

CC(N)=C=C(C)O/C=C\N → CC#C[C@@](C)(N)[C@H](N)C=O ([3,3] sigmatropic shift)

Reactant (Å):
C 2.3 0.5 -1.8
C 1.6 -0.6 -1.0
N 1.9 -1.9 -1.5
C 0.8 -0.4 0.0
C 0.2 -0.2 1.1
C 0.8 -0.2 2.5
O -1.2 0.0 1.2
C -1.9 -0.0 0.0
C -3.0 0.7 -0.1
N -3.5 1.5 0.9
H 2.0 0.5 -2.8
H 2.0 1.5 -1.3
H 3.4 0.4 -1.8
H 2.0 -1.9 -2.5
H 1.3 -2.6 -1.2
H 1.8 -0.4 2.4
H 0.3 -0.9 3.1
H 0.6 0.8 3.0
H -1.5 -0.7 -0.7
H -3.6 0.5 -1.0
H -2.9 1.7 1.6
H -4.0 2.3 0.5

Transition state (Å), 29.3 kcal/mol above it:
C 1.0 1.1 -1.7
C 0.8 -0.2 -1.0
N 1.0 -1.3 -1.7
C 1.1 -0.2 0.4
C 0.7 -0.4 1.6
C 0.9 -0.5 3.0
O -1.3 -0.7 1.5
C -1.6 -0.8 0.2
C -1.7 0.3 -0.6
N -1.8 1.6 -0.1
H 0.4 1.1 -2.6
H 0.7 1.9 -1.1
H 2.0 1.2 -2.0
H 0.6 -1.3 -2.6
H 0.8 -2.2 -1.2
H 1.9 -0.4 3.3
H 0.4 -1.4 3.4
H 0.3 0.3 3.5
H -1.6 -1.8 -0.2
H -2.0 0.2 -1.7
H -1.4 1.6 0.8
H -1.5 2.3 -0.7

Product (Å), at -5.8 kcal/mol:
C 0.7 1.2 -1.7
C 0.2 -0.0 -0.9
N 0.6 -1.2 -1.6
C 0.8 -0.1 0.5
C 1.2 -0.1 1.6
C 1.7 -0.1 3.0
O -2.4 -1.0 1.1
C -1.9 -1.1 0.0
C -1.4 0.1 -0.7
N -1.9 1.3 -0.1
H 0.3 1.2 -2.7
H 0.5 2.1 -1.2
H 1.8 1.1 -1.8
H 0.1 -1.3 -2.5
H 0.4 -2.1 -1.1
H 2.8 -0.1 2.9
H 1.4 -1.0 3.5
H 1.4 0.7 3.5
H -1.8 -2.1 -0.4
H -1.8 -0.0 -1.8
H -1.9 1.1 0.9
H -1.3 2.1 -0.3

Bond lengths, start to saddle to product (Å; atoms in order): C5-O7 1.38, 2.06, 3.76; C2-C9 4.87, 2.60, 1.57


CBC[C@@H](C)[C@H](C)OC → C=CC(C)CBC.CO (loss of methanol)

Reactant (Å):
C -0.2 -1.8 -3.4
B -0.1 -0.6 -2.5
C 0.0 -0.7 -1.0
C -0.3 0.6 -0.1
C -1.8 0.8 -0.2
C 0.1 0.4 1.3
C -0.2 1.6 2.2
O 1.6 0.3 1.2
C 2.1 -0.4 2.4
H 0.4 -1.7 -4.3
H -1.3 -1.8 -3.8
H -0.0 -2.8 -3.0
H -0.1 0.5 -3.0
H -0.5 -1.6 -0.6
H 1.1 -0.9 -0.8
H 0.2 1.4 -0.6
H -2.2 0.9 -1.2
H -2.1 1.8 0.3
H -2.4 0.0 0.3
H -0.3 -0.5 1.7
H 0.3 1.6 3.1
H 0.2 2.6 1.7
H -1.3 1.7 2.3
H 1.6 -1.4 2.5
H 3.2 -0.5 2.2
H 2.0 0.2 3.3

Transition state (Å), 67.6 kcal/mol above it:
C -0.1 -1.8 -3.3
B -0.1 -0.5 -2.4
C -0.0 -0.6 -0.9
C -0.5 0.7 -0.1
C -2.0 1.0 -0.4
C -0.3 0.6 1.3
C -0.1 1.8 2.1
O 1.6 0.3 1.4
C 2.0 -0.7 2.3
H 0.6 -1.8 -4.2
H -1.1 -1.9 -3.7
H 0.2 -2.7 -2.7
H -0.1 0.5 -3.0
H -0.6 -1.4 -0.5
H 1.0 -0.8 -0.6
H 0.1 1.5 -0.5
H -2.2 1.0 -1.5
H -2.3 1.9 0.1
H -2.6 0.1 0.0
H -0.6 -0.3 1.8
H 1.2 1.3 2.0
H -0.3 2.8 1.6
H -0.5 1.8 3.2
H 1.8 -1.7 1.8
H 3.0 -0.7 2.6
H 1.4 -0.7 3.2

Product (Å), at +14.4 kcal/mol:
C 0.2 -1.7 -3.0
B -0.1 -0.4 -2.3
C -0.2 -0.4 -0.7
C -1.0 0.9 -0.1
C -2.4 0.9 -0.5
C -0.9 0.8 1.4
C -0.4 1.8 2.1
O 2.5 0.3 1.4
C 2.5 -1.0 2.1
H 0.9 -1.5 -3.8
H -0.7 -2.0 -3.5
H 0.5 -2.5 -2.4
H -0.2 0.7 -2.9
H -0.7 -1.3 -0.3
H 0.8 -0.4 -0.4
H -0.5 1.8 -0.5
H -2.5 0.9 -1.6
H -3.0 1.7 -0.1
H -2.9 -0.1 -0.2
H -1.2 -0.0 1.9
H 1.6 0.7 1.6
H -0.0 2.7 1.7
H -0.3 1.8 3.2
H 1.7 -1.6 1.8
H 3.4 -1.4 1.8
H 2.5 -0.8 3.2

Bond lengths, start to saddle to product (Å; atoms in order): C6-O8 1.42, 1.90, 3.39; C7-H21 1.09, 1.40, 2.38; O8-H21 2.64, 1.26, 0.96